Computed activation energies (electronic energies, gas phase; relative to separate molecules; from a machine-learned potential)

**CC/C(C)=N/N.NSC1=CCN1**

| product | barrier (kcal/mol) |
|---|---|
| CC[C@](C)(NN)[C@@H]1CN=C1SN | 30.1 ± 0.9 |
| CC[C@](C)(NN)[C@H]1CN=C1SN | 31.3 ± 0.9 |
| CC[C@](C)(NN)[C@@]1(SN)C=CN1 | 44.8 ± 0.8 |

* * *

**CCC1(Br)CP1COC**

| product | barrier (kcal/mol) |
|---|---|
| CC/C(Br)=C/PCOC | 54.4 ± 2.1 |
| Br.C/C=C1\CP1COC | 56.8 ± 0.7 |
| CCC(Br)C/P=C/OC | 58.6 ± 2.1 |
| Br.CCC1=CP1COC | 61.8 ± 0.6 |
| CCC(Br)/C=P\COC | 66.0 ± 0.6 |

* * *

**C=C=C=C([SiH3])OC(C)CC**

| product | barrier (kcal/mol) |
|---|---|
| C=CC#C[SiH3].CCC(C)=O | 44.2 ± 0.7 |
| C/C=C\C.C=C=CC(=O)[SiH3] | 51.8 ± 0.7 |
| C=C=CC(=O)[SiH3].C=CCC | 54.1 ± 0.7 |
| C/C=C/C.C=C=C=C(O)[SiH3] | 66.2 ± 0.7 |

* * *

**N#CC#CC1=CC2ON12**

| product | barrier (kcal/mol) |
|---|---|
| N#CC#CC1=N[C@H]2O[C@@H]12 | 8.1 ± 0.7 |
| N#CC#CC1=[N+]([O-])C=C1 | 30.9 ± 2.1 |

* * *

**C[C@H](C1CC1)[C@@](C)(Cl)C#CCl**

| product | barrier (kcal/mol) |
|---|---|
| C=C(C#CCl)C(C)C1CC1.Cl | 48.4 ± 0.8 |
| CC(Cl)=C=CCl.CC=C1CC1 | 67.5 ± 0.8 |
| C=CC[C@@H](C)[C@@](C)(Cl)C#CCl | 70.8 ± 2.2 |
| C[C@@H]1[C@H]2C[C@H]2[C@H](Cl)[C-]2[Cl+][C@@]21C | 76.1 ± 0.8 |

* * *

**CNC=C=C(C)F**

| product | barrier (kcal/mol) |
|---|---|
| CC#C/C=N/C.F | 30.5 ± 0.5 |
| C=[NH+][CH-]/C=C(/C)F | 36.1 ± 0.5 |

* * *

**CCC#CCCS**

| product | barrier (kcal/mol) |
|---|---|
| C=C=CCC.C=S | 45.8 ± 0.5 |
| C=CC#CCC.S | 73.4 ± 0.5 |
| CCC(S)=C1CC1 | 81.5 ± 0.5 |

* * *

**CNC1(O)C/C1=N\C(C)(C)C**

| product | barrier (kcal/mol) |
|---|---|
| C=C(NC(C)(C)C)C(=O)NC | 12.6 ± 0.8 |
| C=C([N-]C(C)(C)C)/C(O)=[NH+]/C | 15.7 ± 0.8 |
| C=C([N-]C(C)(C)C)/C(O)=[NH+]\C | 19.8 ± 0.8 |
| C/N=C1/C/C1=N\C(C)(C)C.O | 66.2 ± 0.8 |